Lowest calculated barriers found (electronic energies, gas phase; reactants and products apart; closed-shell steps only)

# COC(=O)CC(C=O)CO

| product | barrier (kcal/mol) | reaction energy (kcal/mol) |
|---|---|---|
| C=O.COC(=O)C/C=C\O | 41 ± 1 | +30 ± 1 |
| CO[C@@]1(O)C[C@@H](C=O)CO1 | 44 ± 1 | +8 ± 1 |
| CO[C@@]1(O)C[C@H](C=O)CO1 | 46 ± 1 | +9 ± 1 |
| CO.O=CC1COC(=O)C1 | 50 ± 1 | +13 ± 1 |
| COC1=C[C@@H](CO)[C@@H](O)O1 | 55 ± 1 | +22 ± 1 |
| COC(=O)C/C(=C/O)CO | 58 ± 1 | +4 ± 1 |
| C=C(O)OC.O=C/C=C/O | 74 ± 1 | +41 ± 1 |
| CO.O=C=CC(C=O)CO | 79 ± 1 | +43 ± 1 |
| C=O.COC(=O)CCC=O | 94 ± 1 | +19 ± 1 |
| C=C(O)OC.O=C=CCO | 94 ± 1 | +49 ± 1 |
| C=O.O=CC(CO)C[C]O | 111 ± 1 | +89 ± 1 |

# CCCC(CO)OC

| product | barrier (kcal/mol) | reaction energy (kcal/mol) |
|---|---|---|
| CCC/C=C/O.CO | 71 ± 1 | +13 ± 1 |
| CC/C=C/CO.CO | 72 ± 1 | +16 ± 1 |
| C=C(CCC)OC.O | 75 ± 1 | +4 ± 1 |
| CCCC(O)COC | 86 ± 1 | -4 ± 1 |
| C=O.CCCCCO | 88 ± 2 | +10 ± 1 |
| C=O.CCCCOC | 94 ± 1 | +20 ± 1 |
| C.CCCC(=O)CO | 94 ± 1 | -9 ± 1 |
| COC1CCCC1.O | 102 ± 2 | -5 ± 1 |
| C.COC1CCOC1 | 110 ± 2 | +11 ± 1 |

# CCN(C#CN=O)CN

| product | barrier (kcal/mol) | reaction energy (kcal/mol) |
|---|---|---|
| C=N.CCN=C=CN=O | 35 ± 1 | 0 ± 1 |
| CCN(CN)C(=O)C#N | 49 ± 1 | -100 ± 1 |

# OCCCc1ccncc1

| product | barrier (kcal/mol) | reaction energy (kcal/mol) |
|---|---|---|
| C1=CC2(CC=N1)CCCO2 | 66 ± 1 | +22 ± 1 |
| C=CCc1ccncc1.O | 72 ± 1 | +12 ± 1 |
| C1=C[C@@H]2CCCO[C@H]2C=N1 | 86 ± 1 | +21 ± 1 |
| C=O.CCc1ccncc1 | 93 ± 1 | +18 ± 1 |
| OCCCC1=C=CN=CC1 | 113 ± 1 | +75 ± 1 |

# CC(C)(N)NBr.CNN1C=CC1

| product | barrier (kcal/mol) | reaction energy (kcal/mol) |
|---|---|---|
| CN[NH+]1[CH-]C(NC(C)(C)NBr)C1 | 57 ± 1 | +25 ± 1 |

# COC1=C=C(Cl)PCC1

| product | barrier (kcal/mol) | reaction energy (kcal/mol) |
|---|---|---|
| CC1=C(Cl)PCCC1=O | 46 ± 1 | -53 ± 1 |
| COC1=CCPC#C1.Cl | 53 ± 1 | +33 ± 1 |
| COC1=C=C=PCC1.Cl | 59 ± 1 | +36 ± 1 |
| COC1=CC(Cl)=PCC1 | 65 ± 2 | -30 ± 1 |
| COC1CCP2C(Cl)=C12 | 71 ± 1 | +4 ± 1 |
| C=C(OC)C1=P(C)=C1Cl | 91 ± 1 | +2 ± 1 |

# CC(=O)C(N)F.Cn1cnnc1

| product | barrier (kcal/mol) | reaction energy (kcal/mol) |
|---|---|---|
| C/C(OC1NN=CN1C)=C(/N)F | 37 ± 1 | +20 ± 1 |

# CC(CO)C(F)(F)F

| product | barrier (kcal/mol) | reaction energy (kcal/mol) |
|---|---|---|
| C=C(C)C(F)(F)F.O | 69 ± 1 | +13 ± 1 |
| CC(CO)=C(F)F.F | 75 ± 1 | +31 ± 1 |
| C=O.CCC(F)(F)F | 97 ± 1 | +18 ± 1 |
| CC(C=O)C(F)(F)F.[H][H] | 97 ± 1 | +27 ± 1 |
| CC(O)CC(F)(F)F | 112 ± 1 | -3 ± 1 |
| CCC(O)C(F)(F)F | 115 ± 1 | 0 ± 1 |

# COC1(F)CS1.COSC#CCl

| product | barrier (kcal/mol) | reaction energy (kcal/mol) |
|---|---|---|
| COS/C(OC)=C(\Cl)C1(F)CS1 | 71 ± 1 | -40 ± 1 |

# CC1(C)N=C(Br)C1(C)S

| product | barrier (kcal/mol) | reaction energy (kcal/mol) |
|---|---|---|
| CC(C)=N/C(Br)=C(\C)S | 34 ± 1 | -4 ± 1 |
| CC(C)=N/C(Br)=C(/C)S | 39 ± 1 | -5 ± 1 |
| CC1(C)N[C@@]2(Br)S[C@@]12C | 58 ± 1 | +5 ± 1 |
| Br.CC(=S)C1=NC1(C)C | 58 ± 1 | +30 ± 1 |
| CC(=S)/C(Br)=N\C(C)C | 61 ± 1 | -1 ± 1 |

# CC(=O)NC(CO)CC=O

| product | barrier (kcal/mol) | reaction energy (kcal/mol) |
|---|---|---|
| CC(=O)N[C@@H]1CO[C@H](O)C1 | 41 ± 1 | -6 ± 1 |
| CC1=N[C@@H](CO)C[C@H](O)O1 | 44 ± 1 | +5 ± 1 |
| CC1=N[C@@H](CO)C[C@@H](O)O1 | 44 ± 1 | +5 ± 1 |
| C=C(CC=O)NC(C)=O.O | 67 ± 1 | +12 ± 1 |
| CC(=N)O.O=CC/C=C\O | 67 ± 1 | +27 ± 1 |
| C=C(O)NC(CO)CC=O | 68 ± 1 | +26 ± 1 |
| C.O=C=NC(CO)CC=O | 91 ± 1 | +17 ± 1 |
| C=O.CC(=O)NCCC=O | 97 ± 1 | +20 ± 1 |

# O=C1CCOC(F)C1=O

| product | barrier (kcal/mol) | reaction energy (kcal/mol) |
|---|---|---|
| O=C1CCOC1F.[C-]#[O+] | 53 ± 1 | -3 ± 1 |
| O=CCC(=O)/C(O)=C\F | 69 ± 1 | +7 ± 1 |
| C=CC(=O)C(=O)C(O)F | 71 ± 1 | +4 ± 1 |
| O=C1C(O)=CCOC1F | 75 ± 1 | -4 ± 1 |
| O=CCC(=O)/C(O)=C/F | 75 ± 1 | +5 ± 1 |
| O=CCC(=O)C(=O)CF | 88 ± 1 | +3 ± 1 |